Isomers, calculated energies in kJ/mol (electronic energies, gas phase; best shapes found)

| isomer | energy |
|---|---|
| CS(=O)([O-])=CC(=O)CC#N | 0 |
| CS(=O)(=O)/C=C(\O)[CH-]C#N | 21 ± 3 |
| CS(=O)(=O)/C([O-])=C/CC#N | 24 ± 3 |
| C=S1([O-])=CC(=O)CC(=N)O1 | 189 ± 3 |
| C=S([O-])(O)=CC(=O)CC#N | 210 ± 3 |

---

| isomer | energy |
|---|---|
| S=C=NCOc1ccccc1 | 0 |
| S=C1N=CO[C@@H]2C=CC=C[C@@H]12 | 93 ± 3 |
| C=NC(=S)C1C=CC=CC1=O | 117 ± 3 |
| S=C1[C@@H]2C=C[C@H]3C(=C2)OCN13 | 285 ± 3 |
| S=C=NCOC1=CC=C=CC1 | 315 ± 3 |

---

| isomer | energy |
|---|---|
| CC1=CC(=S)NC1 | 0 |
| CC1=CC(S)=NC1 | 44 ± 2 |
| C=C(C)CN=C=S | 69 ± 2 |
| C=C1CN=C(S)C1 | 75 ± 2 |
| C=C(C)CSC#N | 81 ± 2 |
| CC1(SC#N)CC1 | 107 ± 2 |

---

| isomer | energy |
|---|---|
| C[C@@H]1CSC[C@@H](C)O1 | 0 |
| CC1(C)OCCCS1 | 2 ± 2 |
| CC1CSCCCO1 | 20 ± 2 |
| C=CCSCC(C)O | 59 ± 2 |
| C/C=C/SCCCO | 66 ± 2 |
| C=CCOC(C)CS | 98 ± 2 |

---

| isomer | energy |
|---|---|
| C[C@@]1(CN)C=CO[C@@H]1N | 0 |
| C=C1O[C@H](N)[C@]1(C)CN | 50 ± 3 |
| C#C[C@@](C)(CN)[C@@H](N)O | 109 ± 3 |

---

| isomer | energy |
|---|---|
| CC1=CC(ON)=CC1 | 0 |
| CC1=CCC(ON)=C1 | 1 ± 2 |
| CC1C=CC(ON)=C1 | 11 ± 2 |

---

| isomer | energy |
|---|---|
| C=N[C@H](C)C[C@@H](N)P | 0 |
| C[C@@H]1C[C@H](P)NN1C | 41 ± 2 |
| C=CCC(P)NNC | 121 ± 2 |
| CC1C[C-](P)N[NH+]1C | 293 ± 2 |

---

| isomer | energy |
|---|---|
| CSC(C)(O)COC=N | 0 |
| CSC1(C)COCNO1 | 156 ± 3 |
| C=NOC(C)(CO)SC | 169 ± 3 |

---

| isomer | energy |
|---|---|
| CC1CCCCC1=O | 0 |
| CC1=C(O)CCCC1 | 40 ± 1 |
| CC1CCCC=C1O | 44 ± 1 |
| CCCCC(C)=C=O | 112 ± 1 |
| C=CCCC(C)C=O | 116 ± 1 |
| C=CCC/C(O)=C/C | 135 ± 1 |
| C=CCC(C)C(=C)O | 137 ± 1 |

---

| isomer | energy |
|---|---|
| C[Si]1(C)COSC1=C=O | 0 |
| C[SiH]1COSC(=C=O)C1 | 58 ± 3 |
| C[Si@@]12COS[C@]1(C=O)C2 | 88 ± 3 |
| C[Si]1=COS/C(=C\O)C1 | 173 ± 3 |